Lowest calculated barriers found (gas phase, electronic energies; products apart; closed-shell steps only; from a machine-learned potential, ±0.5 kcal/mol)

Reactions of C[C@H]1CC[C@@H](C)[C@@H]1CCO

| product | barrier (kcal/mol) | reaction energy (kcal/mol) | kind |
|---|---|---|---|
| C=C[C@@H]1[C@@H](C)CC[C@H]1C.O | 72 | 10 | loss of water |